Computed reactions, easiest found (gas phase, no zero-point energy; closed-shell steps only; ±2 kJ/mol)

product, barrier, reaction energy (kJ/mol)

From COC1=CC=C=CC1
C#C/C=C\C(=C)OC	119	-39
From CC1C/C1=C\CN
C=CC/C=C/CN	280	-59
CC1C/C1=[C-]\C[NH3+]	295	290